Ring closure (ring of 4), calculated reaction energy (electronic energies, gas phase; closed-shell steps only; ±2 kJ/mol)

reaction energy in kJ/mol
CC#C[C@@H]1N[C@H](C)[C@H]1Br | CC1=[C-]C2C(Br)C(C)[NH+]12 | 217
C=NC(=C)C1CC1 | C1CC(C2CC2)=N1 | -2
C=C(N)C(=C=O)CC(O)O | NC1=C(CC(O)O)C(=O)C1 | -51
S=C/N=C1\CN1 | C1=NC2(CN2)S1 | -15
C=CC1=C[Si]1(C)C | C[Si]1(C)C2=CCC21 | 136
BC(=O)C(=C)Cl | BC1=C(Cl)CO1 | 78